Loss of hydrogen fluoride: 10 computed examples (electronic energies, gas phase; products apart; closed-shell steps only)

barrier, reaction energy in kcal/mol
- CC(Cl)=C=CN(C)C(C)F → C=CN(C)C=C=C(C)Cl.F: 44.1 ± 0.7, 15.9 ± 0.7
- CC(=O)N1CCC1(F)Cl → CC(=O)N1CC=C1Cl.F: 57.4 ± 0.6, 27.7 ± 0.6
- NC1(F)NCCP1 → F.N=C1NCCP1: 21.4 ± 0.5, 7.1 ± 0.5
- OC(F)(CCl)NS → F.O=C(CCl)NS: 32.9 ± 0.5, 1.0 ± 0.5
- CC1(C(=O)C(=N)F)CS1 → CC1(C(=O)C#N)CS1.F: 55.6 ± 0.6, 6.0 ± 0.6
- OC(F)(CCl)NS → F.O/C(CCl)=N\S: 37.5 ± 0.5, 11.1 ± 0.5
- CC(C)=C=C(N)C[SiH2]N(C)F → C/N=[SiH]/CC(N)=C=C(C)C.F: 61.8 ± 2.1, -16.7 ± 0.8
- C[C@@]1(O)SNN[C@H]1F → CC1(O)[CH-][NH+]=NS1.F: 39.4 ± 0.6, 20.6 ± 0.6
- CC(F)CNCN → C=CCNCN.F: 57.8 ± 0.5, 18.1 ± 0.5
- CCN(S)/C=C/C(C)F → C=C/C=C/N(S)CC.F: 52.0 ± 0.6, 13.4 ± 0.6